Computed reactions, easiest found (gas phase, no zero-point energy; relative to the pair in contact; products in contact; from a machine-learned potential, ±0.6 kcal/mol)

COCCO.[CH2-]C#N
* CC#N.COCC[O-], ΔE = 3.5 kcal/mol, Ea = 4.8 kcal/mol  (hydrogen transfer between molecules)
* C[O-].N#CCCCO, ΔE = 7.3 kcal/mol, Ea = 42.0 kcal/mol  (substitution at carbon)
* CC#N.[CH2-]OCCO, ΔE = 41.2 kcal/mol, Ea = 42.1 kcal/mol  (hydrogen transfer between molecules)